Calculated reaction energies (gas phase, no zero-point energy; reactants and products apart; closed-shell steps only; ±0.6 kcal/mol)

# NN[SiH2]C#CC(=O)Br
* Br.NN[SiH]=C=C=C=O, reaction energy 54 kcal/mol  (loss of hydrogen bromide)
* N/[NH+]=[SiH]\C=C=C([O-])Br, reaction energy 33 kcal/mol  ([1,2] hydrogen shift)
* N[SiH](N)C#CC(=O)Br, reaction energy -60 kcal/mol

# O=CC1(P)NC1=O
* N=C(P)C=O.[C-]#[O+], reaction energy -14 kcal/mol  (retro-[2+1] cycloaddition)
* NC(=O)C(=P)C=O, reaction energy -38 kcal/mol
* N=C(O)C(=P)C=O, reaction energy -21 kcal/mol
* N=C(P)C(=O)C=O, reaction energy -10 kcal/mol

# C=NC(O)(O)C(=O)OP
* C=N.O=C(O)C(=O)OP, reaction energy 7 kcal/mol
* C=NC(=O)C(=O)OP.O, reaction energy 11 kcal/mol  (loss of water)
* C=NC(=O)O.OP.[C-]#[O+], reaction energy 10 kcal/mol
* CN1POC(=O)C1(O)O, reaction energy -24 kcal/mol
* C=NC(=O)O.O=COP, reaction energy 1 kcal/mol

# C=CC(=N)CS.ClC1(Br)C=CC1
* SCC1=CC[C@H]2C[C@](Cl)(Br)[C@H]2N1, reaction energy -47 kcal/mol  ([4+2] cycloaddition)
* C=C=C(CS)N[C@@H]1C[C@@](Cl)(Br)C1, reaction energy -10 kcal/mol  (addition)
* C=CC(=N)CS[C@H]1CC[C@]1(Cl)Br, reaction energy -27 kcal/mol  (addition)